Computed reactions, easiest found (gas phase, electronic energies; relative to separate molecules; products apart, ions in contact; closed-shell steps only)

# Br[C@H]1O[C@@H]2C[C@H]12.C=C1NNC1Cl
- C=C1C(Cl)N[NH+]1C1CC1C=O.[Br-]: barrier 43.8 ± 0.8 kcal/mol; reaction energy -30.6 ± 0.8 kcal/mol

* * *

# C[C@H]1OC(C)(C)[C@@H]1O
- CC(C)=CO.CC=O: barrier 60.7 ± 0.4 kcal/mol; reaction energy 9.3 ± 0.3 kcal/mol
- C=C(C)[C@H](O)[C@@H](C)O: barrier 62.0 ± 0.3 kcal/mol; reaction energy -3.6 ± 0.3 kcal/mol
- C/C=C/O.CC(C)=O: barrier 68.1 ± 0.3 kcal/mol; reaction energy 4.7 ± 0.3 kcal/mol
- CC(C)OC(C)C=O: barrier 81.0 ± 0.3 kcal/mol; reaction energy -3.5 ± 0.3 kcal/mol
- CCOC(C)(C)C=O: barrier 81.6 ± 0.3 kcal/mol; reaction energy -3.6 ± 0.3 kcal/mol
- CC1=CC(C)(C)O1.O: barrier 81.8 ± 0.4 kcal/mol; reaction energy 16.0 ± 0.3 kcal/mol

* * *

# C[C@H]1CC[C@@](Cl)(OC#N)[C@@H]1Cl
- CC1CCC(Cl)=C1Cl.N=C=O: barrier 31.5 ± 0.8 kcal/mol; reaction energy -11.2 ± 0.8 kcal/mol
- C[C@H]1CC=C(Cl)[C@@H]1Cl.N=C=O: barrier 34.8 ± 0.8 kcal/mol; reaction energy -10.7 ± 0.8 kcal/mol
- CC1CCC(Cl)=C1Cl.N#CO: barrier 46.3 ± 0.8 kcal/mol; reaction energy 13.5 ± 0.8 kcal/mol
- C[C@H]1CC=C(OC#N)[C@@H]1Cl.Cl: barrier 55.2 ± 0.8 kcal/mol; reaction energy 16.6 ± 0.8 kcal/mol
- CC1=CC(Cl)(OC#N)CC1.Cl: barrier 68.2 ± 0.8 kcal/mol; reaction energy 11.4 ± 0.8 kcal/mol

* * *

# C=C(C)CN(C)N=O
- C=C(C)/C=N/C.N=O: barrier 58.2 ± 0.6 kcal/mol; reaction energy 27.6 ± 2.1 kcal/mol
- C=C1CONN(C)C1: barrier 63.0 ± 0.6 kcal/mol; reaction energy 18.2 ± 0.6 kcal/mol
- C=C(C)/C=N\C.N=O: barrier 64.0 ± 0.6 kcal/mol; reaction energy 35.3 ± 2.1 kcal/mol
- C=C(C)C.C=NN=O: barrier 68.0 ± 0.6 kcal/mol; reaction energy 31.3 ± 0.6 kcal/mol
- C=C(C)N=O.C=NC: barrier 73.7 ± 0.6 kcal/mol; reaction energy 28.0 ± 0.6 kcal/mol

* * *

# C=CC(N)(C=C)C1CO1
- C=C/C(N)=C\CCC=O: barrier 55.5 ± 0.6 kcal/mol; reaction energy -29.7 ± 0.6 kcal/mol
- C=CC(N)(C=C)CC=O: barrier 61.3 ± 2.1 kcal/mol; reaction energy -21.5 ± 0.6 kcal/mol
- C#C.C/C=C(\N)C1CO1: barrier 68.7 ± 0.6 kcal/mol; reaction energy 32.8 ± 0.6 kcal/mol
- C=C[C@]1(N)CC[C@@H]2O[C@@H]21: barrier 99.7 ± 0.6 kcal/mol; reaction energy -22.5 ± 0.6 kcal/mol

* * *

# CN(CN)C(F)CSCO
- C=O.CN(CN)C(F)CS: barrier 54.4 ± 0.7 kcal/mol; reaction energy 23.1 ± 0.7 kcal/mol
- C=N.CNC(F)CSCO: barrier 60.7 ± 0.7 kcal/mol; reaction energy 20.3 ± 0.7 kcal/mol
- CN1CNCC1F.OCS: barrier 80.9 ± 0.7 kcal/mol; reaction energy 12.0 ± 0.7 kcal/mol

* * *

# CC/C=N\C(Cl)(OC)OC
- C=O.CCC/N=C(\Cl)OC: barrier 49.2 ± 0.7 kcal/mol; reaction energy 9.2 ± 0.7 kcal/mol
- C/C=C\N=C(/Cl)OC.CO: barrier 62.6 ± 0.7 kcal/mol; reaction energy 11.8 ± 0.7 kcal/mol

* * *

# C=C=C(C)C(C)(C)OC
- C=CC(C)=C(C)C.C=O: barrier 44.7 ± 0.4 kcal/mol; reaction energy -0.4 ± 0.4 kcal/mol
- C=C(C)OC.CC#CC: barrier 59.2 ± 0.4 kcal/mol; reaction energy 17.6 ± 0.4 kcal/mol
- C=C=C(C)C(=C)C.CO: barrier 65.7 ± 0.4 kcal/mol; reaction energy 15.2 ± 0.4 kcal/mol
- COC1(C)CC(C)=C1C: barrier 94.8 ± 0.5 kcal/mol; reaction energy -9.7 ± 0.4 kcal/mol

* * *

# O=C1PCC1Cl
- O=C(Cl)C1CP1: barrier 45.6 ± 0.5 kcal/mol; reaction energy -8.6 ± 0.4 kcal/mol
- C=P.O=C=CCl: barrier 52.2 ± 0.4 kcal/mol; reaction energy 42.1 ± 0.4 kcal/mol
- C=CCl.O=C=P: barrier 54.6 ± 0.4 kcal/mol; reaction energy 18.6 ± 0.4 kcal/mol
- O=CC1(Cl)CP1: barrier 60.2 ± 0.4 kcal/mol; reaction energy 4.8 ± 0.4 kcal/mol
- Cl.O=C1C2CP12: barrier 60.3 ± 0.5 kcal/mol; reaction energy 21.5 ± 0.4 kcal/mol
- O=C1PC1CCl: barrier 62.2 ± 0.4 kcal/mol; reaction energy 16.7 ± 0.4 kcal/mol
- OC1=PCC1Cl: barrier 66.6 ± 0.4 kcal/mol; reaction energy 4.3 ± 0.4 kcal/mol
- Cl.O=C1C=CP1: barrier 67.0 ± 0.4 kcal/mol; reaction energy 18.3 ± 0.4 kcal/mol
- O=CP1CC1Cl: barrier 68.3 ± 2.1 kcal/mol; reaction energy 8.3 ± 0.4 kcal/mol
- C=PC(=O)CCl: barrier 96.4 ± 0.4 kcal/mol; reaction energy 7.9 ± 0.4 kcal/mol

* * *

# CC=C=CSC.Fn1cccc1
- C/C=C1/[C@H](SC)[C@H]2C=C[C@@H]1N2F: barrier 23.3 ± 0.9 kcal/mol; reaction energy -28.9 ± 0.8 kcal/mol
- CC=C=C(SC)C1C=CCN1F: barrier 50.6 ± 0.8 kcal/mol; reaction energy -9.5 ± 0.8 kcal/mol

* * *

# CO[C@H]1[C@@H](N)OCC[Si@@H]1C
- CO[C@@H](C=N)[Si@@H](C)CCO: barrier 51.4 ± 0.7 kcal/mol; reaction energy 9.4 ± 0.7 kcal/mol
- COC[SiH](C)CCOC=N: barrier 97.2 ± 0.7 kcal/mol; reaction energy 7.2 ± 0.7 kcal/mol

* * *

# OC1=N/C(=C\C(O)Cl)SC1
- Cl.O=C/C=C1\N=C(O)CS1: barrier 21.4 ± 0.7 kcal/mol; reaction energy 7.0 ± 0.7 kcal/mol
- O/C=C\C1=NC(O)(Cl)CS1: barrier 27.0 ± 0.7 kcal/mol; reaction energy -4.1 ± 0.7 kcal/mol
- O=C1CS/C(=C/C(O)Cl)N1: barrier 42.6 ± 0.7 kcal/mol; reaction energy -8.8 ± 0.7 kcal/mol
- Oc1csc(CC(O)Cl)n1: barrier 79.7 ± 0.7 kcal/mol; reaction energy -11.6 ± 0.7 kcal/mol